Easiest reactions found, calculated (electronic energies, gas phase; reactants and products apart; machine-learned potential)

reactant: C/C=C1\CSS1.FC1=CSCC1
product: CC[C@]1([C@@H]2SCC=C2F)CSS1
barrier: 35 ± 1 kcal/mol
reaction energy: -26 ± 1 kcal/mol

reactant: C/C=C1\CSS1.FC1=CSCC1
product: C=C[C@]1([C@]2(F)CCSC2)CSS1
barrier: 36 ± 1 kcal/mol
reaction energy: -25 ± 1 kcal/mol

reactant: C/C=C1\CSS1.FC1=CSCC1
product: C=C[C@]1([C@@H]2SCC[C@H]2F)CSS1
barrier: 37 ± 1 kcal/mol
reaction energy: -25 ± 1 kcal/mol


reactant: C=C(C)[SiH2]CCN
product: C=C.C=C(C)[SiH2]N
barrier: 47 ± 1 kcal/mol
reaction energy: +4 ± 1 kcal/mol

reactant: C=C(C)[SiH2]CCN
product: C=C(C)[SiH]1CCN1.[H][H]
barrier: 63 ± 1 kcal/mol
reaction energy: +13 ± 1 kcal/mol

reactant: C=C(C)[SiH2]CCN
product: CC1(CCN)C[SiH2]1
barrier: 92 ± 2 kcal/mol
reaction energy: +17 ± 1 kcal/mol

reactant: C=C(C)[SiH2]CCN
product: C=C(C)[SiH2]C.C=N
barrier: 102 ± 1 kcal/mol
reaction energy: +19 ± 1 kcal/mol

reactant: C=C(C)[SiH2]CCN
product: C=C(C)[SiH2]CC=N.[H][H]
barrier: 104 ± 1 kcal/mol
reaction energy: +28 ± 1 kcal/mol